[1,3] hydrogen shift: 6 computed examples (electronic energies, gas phase; closed-shell steps only)

(barrier, reaction energy; kcal/mol)
COC[OH+]Cc1ccncc1 → C[OH+]COCc1ccncc1: 20.6 ± 0.8, -4.6 ± 0.8
CC1(C)SCCON1CS → CC1(C)SCCO[NH+]1C[S-]: 31.4 ± 0.7, +23.5 ± 0.7
CSc1csc(O)n1 → CSc1csc(=O)[nH]1: 42.9 ± 0.6, -7.8 ± 0.6
CC=C=CNN → C/C=C/C=N/N: 49.2 ± 0.4, -25.9 ± 0.4
C=C1CCC(Br)(CF)N1 → CC1=NC(Br)(CF)CC1: 68.9 ± 0.6, -5.1 ± 0.6
CC1=C(N)C=CNC1 → CC1=C([NH-])CC=[NH+]C1: 74.8 ± 0.6, +50.0 ± 2.1